Loss of propene, calculated barrier and reaction energy (gas phase, no zero-point energy; products apart; closed-shell steps only; machine-learned potential)

(barrier, reaction energy; kJ/mol)
CCC[C@@](C)(N)[C@H](C)N | C=CC.C[C-]([NH3+])C(C)N | 365 ± 3 | 336 ± 3
C=NC(O)(S)C(C)C | C/N=C(\O)S.C=CC | 236 ± 2 | 76 ± 2
C=C(C)C(N)OCCC | C=CC.CCCOC=N | 438 ± 3 | 53 ± 3
CO/C(F)=C(\F)CC(C)C | C=C(F)C(F)OC.C=CC | 254 ± 3 | 85 ± 3
C=CCOC/C(C)=C(\N)O | C/C(C=O)=C(/N)O.C=CC | 201 ± 3 | -52 ± 3
C=CCC(C)(C)[SiH2]N | C=C(C)[SiH2]N.C=CC | 232 ± 2 | 88 ± 2
C=C(CC)C(C)(N)OC(C)C | C=C(CC)C(C)(N)O.C=CC | 285 ± 3 | 68 ± 3
C/C=C(/CCCC)OC | C=C(CC)OC.C=CC | 242 ± 2 | 84 ± 2
C=C(C)C(=N)C(=C)SC | C=C(C#N)SC.C=CC | 443 ± 9 | 54 ± 3
CCCO/C(=N/CC)SC | C=CC.CCNC(=O)SC | 191 ± 3 | -6 ± 3
C/C(=N/S)SC(C)C | C=CC.CC(=S)NS | 221 ± 2 | 78 ± 2
CCC/N=C(\Cl)C(C)C | C=CC.CC(C)C(=N)Cl | 311 ± 3 | 86 ± 3